Calculated start, saddle point and product (gas phase, electronic energies; machine-learned potential, ±0.5 kcal/mol)

N/C=C(/Cl)N=C=O → N=C/C(Cl)=N\C=O ([1,5] hydrogen shift)

Reactant (Å):
N 1.294 -0.529 0.170
C 0.399 0.090 1.033
C -0.821 0.507 0.675
Cl -1.896 1.210 1.824
N -1.322 0.442 -0.616
C -1.168 -0.221 -1.610
O -1.103 -0.768 -2.641
H 1.213 -0.266 -0.800
H 2.252 -0.487 0.476
H 0.695 0.168 2.067

Transition state (Å), 49 kcal/mol above it:
N 1.077 -0.660 0.154
C 0.366 -0.054 1.092
C -0.937 0.339 0.731
Cl -1.848 1.265 1.868
N -1.350 0.299 -0.506
C -0.569 -0.117 -1.508
O -0.722 -0.675 -2.548
H 0.640 -0.063 -0.996
H 2.080 -0.561 0.305
H 0.807 0.374 1.984

Product (Å), at 14 kcal/mol:
N 1.357 -0.395 0.329
C 0.415 -0.153 1.142
C -0.792 0.551 0.618
Cl -1.706 1.345 1.864
N -1.168 0.623 -0.574
C -0.506 -0.032 -1.634
O -0.790 -1.140 -1.995
H 0.198 0.624 -2.158
H 2.127 -0.877 0.787
H 0.408 -0.401 2.200

Changing bonds at start, saddle and product (Å; atoms numbered as listed): N1–H8 1.01, 1.37, 2.93; C6–H8 2.52, 1.31, 1.10


COCCN=C=O → C=COC.N#CO

Reactant (Å):
C 0.475 0.441 -1.919
O 0.478 -0.232 -0.679
C 0.356 0.656 0.404
C 0.171 -0.171 1.654
N -1.034 -0.967 1.600
C -1.509 -1.640 0.716
O -2.094 -2.324 -0.031
H 1.302 1.154 -1.982
H 0.587 -0.310 -2.695
H -0.466 0.978 -2.070
H 1.256 1.275 0.502
H -0.505 1.318 0.259
H 0.105 0.484 2.519
H 1.032 -0.827 1.788

Transition state (Å), 65 kcal/mol above it:
C -0.104 0.406 -2.068
O -0.072 -0.659 -1.131
C 0.628 -0.333 0.017
C 0.407 -1.141 1.127
N -1.112 -0.222 2.616
C -1.007 0.767 1.976
O -0.697 1.617 1.139
H -0.635 0.038 -2.939
H -0.629 1.270 -1.657
H 0.907 0.699 -2.358
H 1.649 0.025 -0.141
H 0.119 0.772 0.473
H 1.098 -1.117 1.953
H -0.338 -1.919 1.105

Product (Å), at 33 kcal/mol:
C 0.215 0.468 -2.404
O 0.078 -0.530 -1.398
C 0.881 -0.364 -0.331
C 0.756 -1.105 0.776
N -2.207 0.045 3.680
C -1.690 0.503 2.748
O -1.144 1.063 1.720
H -0.422 0.163 -3.225
H -0.110 1.438 -2.030
H 1.248 0.531 -2.746
H 1.642 0.404 -0.422
H -0.503 0.441 1.315
H 1.459 -0.971 1.583
H 0.011 -1.883 0.847

Bond lengths, start to saddle to product (Å; atoms in order): C3–H12 1.10, 1.30, 2.30; C4–N5 1.45, 2.32, 4.30; O7–H12 3.98, 1.35, 0.98


Cc1ccc(CN=C=O)cc1.[Br-] → Cc1ccc(CBr)cc1.N#C[O-] (substitution at carbon)

Reactant (Å):
C -0.643 0.745 2.235
N 0.580 1.114 2.938
C 1.565 1.760 2.728
O 2.586 2.343 2.660
C -0.349 0.155 0.879
C -0.821 0.785 -0.268
C -0.545 0.242 -1.522
C 0.197 -0.927 -1.660
C 0.515 -1.495 -3.016
C 0.660 -1.556 -0.500
C 0.391 -1.022 0.752
H -1.150 0.015 2.864
H -1.289 1.621 2.135
H -1.415 1.689 -0.164
H -0.919 0.742 -2.408
H 1.567 -1.351 -3.264
H 0.314 -2.567 -3.051
H -0.080 -1.013 -3.789
H 1.231 -2.474 -0.584
H 0.759 -1.519 1.642
Br -2.926 3.423 1.188

Transition state (Å), 30 kcal/mol above it:
C -0.668 1.003 2.055
N 1.334 0.814 2.695
C 2.018 1.769 2.928
O 2.730 2.710 3.169
C -0.438 0.357 0.757
C -0.476 1.090 -0.427
C -0.251 0.469 -1.647
C 0.025 -0.896 -1.720
C 0.305 -1.558 -3.040
C 0.062 -1.623 -0.531
C -0.166 -1.007 0.691
H -0.876 0.419 2.926
H -0.589 2.067 2.155
H -0.719 2.143 -0.387
H -0.299 1.051 -2.561
H 1.355 -1.445 -3.321
H 0.089 -2.625 -2.998
H -0.297 -1.120 -3.836
H 0.280 -2.684 -0.563
H -0.106 -1.573 1.611
Br -3.082 1.347 1.839

Product (Å), at 17 kcal/mol:
C -0.866 1.343 1.809
N 0.700 -0.790 3.678
C 1.552 -0.031 4.020
O 2.421 0.753 4.361
C -0.552 0.675 0.511
C -0.773 1.301 -0.716
C -0.441 0.661 -1.903
C 0.119 -0.616 -1.895
C 0.509 -1.297 -3.178
C 0.341 -1.231 -0.665
C 0.013 -0.600 0.531
H -0.656 0.691 2.655
H -0.353 2.292 1.929
H -1.227 2.283 -0.740
H -0.622 1.160 -2.848
H 1.570 -1.152 -3.389
H 0.331 -2.371 -3.122
H -0.057 -0.902 -4.021
H 0.778 -2.222 -0.638
H 0.218 -1.061 1.492
Br -2.778 1.822 1.926

Bond lengths, start to saddle to product (Å; atoms in order): C1–N2 1.46, 2.11, 3.24; C1–Br21 3.67, 2.45, 1.97